Calculated relative energies of isomers, kcal/mol (gas phase, no zero-point energy; best shapes found; machine-learned potential, ±0.6 kcal/mol)

C=CCC/C=C(\N)C=O < C[C@@H]1CC[C@@H]1C(=N)C=O < C[C@@H]1CC[C@@H]1/C=N/C=O
0.0, 4.8, 5.2